Calculated start, saddle point and product (gas phase, no zero-point energy; ±3 kJ/mol)

COC1(C)OCP(C)CO1 → C=C(OC)OCP(C)CO

23
reactant, positions in Å
C -0.483 2.319 -2.019
O -0.783 0.965 -1.719
C 0.106 0.318 -0.863
C 1.472 0.109 -1.478
O 0.180 1.104 0.312
C 0.500 0.368 1.485
P -0.987 -0.632 2.028
C -0.155 -2.250 2.286
C -1.545 -0.886 0.279
O -0.425 -0.939 -0.605
H 0.416 2.401 -2.632
H -0.364 2.908 -1.112
H -1.329 2.692 -2.588
H 1.370 -0.496 -2.375
H 2.118 -0.412 -0.775
H 1.925 1.064 -1.724
H 1.359 -0.289 1.318
H 0.768 1.106 2.236
H -0.902 -3.016 2.490
H 0.431 -2.538 1.412
H 0.502 -2.189 3.153
H -2.054 -1.845 0.194
H -2.230 -0.097 -0.027

23
transition state, 230 kJ/mol above the reactant
C -0.686 1.850 -2.379
O -0.982 0.532 -1.876
C -0.004 -0.154 -1.360
C 1.383 0.127 -1.580
O 0.452 1.446 0.443
C 0.693 0.608 1.495
P -0.849 -0.335 2.031
C -0.073 -1.919 2.565
C -1.453 -0.868 0.366
O -0.331 -1.117 -0.568
H -0.053 1.785 -3.259
H -0.218 2.415 -1.577
H -1.650 2.268 -2.643
H 1.628 0.583 -2.529
H 2.020 -0.701 -1.300
H 1.329 0.933 -0.669
H 1.448 -0.174 1.270
H 1.050 1.122 2.402
H -0.837 -2.650 2.826
H 0.582 -2.333 1.797
H 0.522 -1.727 3.458
H -1.984 -1.813 0.437
H -2.098 -0.115 -0.073

23
product, 78 kJ/mol relative to the reactant
C -0.851 1.189 -3.121
O -1.049 0.263 -2.065
C 0.052 -0.107 -1.386
C 1.317 0.249 -1.649
O 0.636 1.786 1.210
C 0.841 0.588 1.939
P -0.754 -0.314 2.262
C -0.044 -1.986 2.543
C -1.305 -0.502 0.512
O -0.243 -0.935 -0.366
H -0.235 0.751 -3.907
H -0.379 2.099 -2.750
H -1.838 1.413 -3.510
H 1.580 0.818 -2.523
H 2.099 -0.127 -1.010
H 0.780 1.582 0.279
H 1.537 -0.077 1.422
H 1.278 0.852 2.901
H -0.848 -2.708 2.672
H 0.594 -2.298 1.717
H 0.540 -1.974 3.464
H -2.103 -1.244 0.470
H -1.709 0.446 0.170

Changing bonds at start, saddle and product (Å; atoms numbered as listed): C3–O5 1.42, 2.45, 3.27; C4–H16 1.09, 1.22, 2.41; O5–H16 2.68, 1.51, 0.96